Calculated reactions (gas phase, no zero-point energy; relative to separate molecules; from a machine-learned potential, ±0.9 kcal/mol)

CN(C)[C:1](C)=[S:2].OCOCS[SH:3]>>CN(C)[C:1](C)([SH:2])[S:3]SCOCO
broken S3-H4; formed C1-S3, S2-H4
activation energy 23.8 kcal/mol, ΔE -2.2 kcal/mol

CN(C)[C:1](C)=[S:2].SSCOC[OH:3]>>CN(C)[C:1](C)([SH:2])[O:3]COCSS
broken O3-H4; formed C1-O3, S2-H4
activation energy 32.2 kcal/mol, ΔE 5.2 kcal/mol